Calculated reaction energies (gas phase, no zero-point energy; relative to separate molecules; ±3 kJ/mol)

reactant: C/C=C\S.C=C/C=C\OC
product: CO[C@@H]1C=CC[C@H](C)[C@@H]1S
reaction energy: -166 kJ/mol


reactant: C/C=C/CC#N.C=C/C=C\OC
product: CO[C@@H]1C=CC[C@H](CC#N)[C@H]1C
reaction energy: -172 kJ/mol

reactant: C/C=C/CC#N.C=C/C=C\OC
product: C=CC[C@@H](OC)[C@H](C)/C=C/C#N
reaction energy: -84 kJ/mol


reactant: C/C=C\S.C=C/C=C/OC
product: CO[C@@H]1C=CC[C@@H](C)[C@H]1S
reaction energy: -165 kJ/mol